[1,2] hydrogen shift: 10 computed examples (gas phase, no zero-point energy; closed-shell steps only; ±0.6 kcal/mol)

reaction energy in kcal/mol
- C1=NSC2=NNC12 → C1=NSC2[N-][NH+]=C12: 17.3
- CC1C(F)=NC2=CCN21 → CC1=[N+]2CC=C2[N-]C1F: 20.7
- CNC1=NCON1 → CNC1=NC[OH+][N-]1: 37.9
- OC(C#CBr)C[SiH3] → O/C(=C\[C]Br)C[SiH3]: 7.8
- CC1CCO/C(=N/N)C1=S → CC1CCOC([NH+]=N)=C1[S-]: 6.4
- C1=NSC2=NNC12 → C1=NSC2=[NH+][N-]C12: 17.5
- C=C1NN=CC1=O → C=C1N[NH+]=C=C1[O-]: 44.6
- O=C=C1SCCCS1 → O=C=C1SCC[CH-][SH+]1: 58.6
- C=NC(=C)C(C)(F)OCC → [CH]NC(=C)C(C)(F)OCC: 38.6
- C=NCC1CCCCO1 → [CH]NCC1CCCCO1: 38.0